Calculated reactions (gas phase, no zero-point energy; relative to the pair in contact; products in contact; closed-shell steps only)

COC(=O)[O:2][CH3:1].[Cl-:3]>>COC([O-])=[O:2].[CH3:1][Cl:3]
broken C1–O2; formed C1–Cl3
barrier 19.4 ± 0.5 kcal/mol; ΔE 4.2 ± 0.5 kcal/mol

CO[C:3](=O)[O:2][CH3:1].[Cl-]>>CO[C:3](=O)[CH2:1][OH:2].[Cl-]
broken C1–H4, O2–C3; formed C1–C3, O2–H4
barrier 96.2 ± 0.5 kcal/mol; ΔE -5.7 ± 0.5 kcal/mol

COC(=O)O[CH2:1]S(C)(=O)=O.N#C[CH2-:2]>>COC(=O)O[CH:1]=S(C)(=O)[O-].N#C[CH3:2]
broken C1–H3; formed H3–C2
barrier 11.9 ± 0.9 kcal/mol; ΔE -2.5 ± 0.9 kcal/mol

COC(=O)O[CH2:1][S:2](C)(=O)=O.N#C[CH2-:3]>>COC(=O)O[CH2:1][CH2:3]C#N.C[S:2](=O)[O-]
broken C1–S2; formed C1–C3
barrier 27.6 ± 0.9 kcal/mol; ΔE -38.2 ± 0.9 kcal/mol

C=C[O-:2].CO[C:1](=O)OCC1CC1>>C=C[O:2][C:1]([O-])(OC)OCC1CC1
formed C1–O2
barrier 4.0 ± 0.5 kcal/mol; ΔE 2.7 ± 0.5 kcal/mol

C=C[O-:4].COC(=O)[O:2][CH2:1][CH:3]1CC1>>C1C[C:3]1=[CH2:1].C=C[OH:4].COC([O-])=[O:2]
broken C1–O2, C3–H5; formed H5–O4
barrier 36.1 ± 0.5 kcal/mol; ΔE -5.3 ± 0.5 kcal/mol

C=C[O-].COC(=O)O[CH2:1][CH:2]1C[CH2:3]1>>C=C[O-].COC(=O)O/[CH:1]=[CH:2]/C[CH3:3]
broken C1–H4, C2–C3; formed C3–H4
barrier 53.5 ± 0.5 kcal/mol; ΔE -5.5 ± 0.5 kcal/mol

C=C[O-].COC(=O)OC[CH:1]1[CH2:2][CH2:3]1>>C=C[O-].COC(=O)OC[C:1]([CH3:2])=[CH2:3]
broken C1–H4, C2–C3; formed C2–H4
barrier 63.2 ± 0.6 kcal/mol; ΔE -10.0 ± 0.5 kcal/mol

C=C[O-:3].COC(=O)OCC1[CH2:1][CH2:2]1>>C=C[O:3][CH2:2]C(COC(=O)OC)[CH2-:1]
broken C1–C2; formed C2–O3
barrier 70.3 ± 2.1 kcal/mol; ΔE 34.5 ± 0.5 kcal/mol

C=C[O-:3].COC(=O)OC[CH:1]1C[CH2:2]1>>C=C[O:3][CH:1](COC(=O)OC)C[CH2-:2]
broken C1–C2; formed C1–O3
barrier 73.0 ± 2.1 kcal/mol; ΔE 37.5 ± 0.5 kcal/mol

CS(=O)COC(=O)[O:1][CH3:2].[BH4-:3]>>CS(=O)COC(=O)[O-:1].[BH3:3].[CH4:2]
broken O1–C2, B3–H4; formed C2–H4
barrier 17.1 ± 0.7 kcal/mol; ΔE -19.1 ± 0.7 kcal/mol

CO[C:2](=O)[O:1]CS(C)=O.[BH4-:3]>>CO[CH:2]=O.CS(=O)C[O:1][BH3-:3]
broken O1–C2, B3–H4; formed O1–B3, C2–H4
barrier 20.9 ± 0.7 kcal/mol; ΔE -29.6 ± 0.7 kcal/mol

COCCO[C:1](=[O:2])[O:3][CH3:4].C[O+]=[CH2:5]>>COCCO[C:1](=[OH+:2])[CH2:5]OC.[O:3]=[CH2:4]
broken C1–O3, C4–H6; formed C1–C5, O2–H6
barrier 100.4 ± 0.6 kcal/mol; ΔE -7.1 ± 0.5 kcal/mol

COCCOC(=O)[O:1][CH3:2].C[O+:4]=[CH2:3]>>COCCOC(=O)[O+:1]1[CH2:2][CH2:3]1.C[OH:4]
broken C2–H5, C3–O4; formed O1–C3, C2–C3, H5–O4
barrier 109.8 ± 0.5 kcal/mol; ΔE 20.3 ± 0.5 kcal/mol

C=CCCOC(=O)[O:1][CH3:2].[F-:3]>>C=CCCOC(=O)[O-:1].[CH3:2][F:3]
broken O1–C2; formed C2–F3
barrier 8.8 ± 0.7 kcal/mol; ΔE -20.9 ± 0.7 kcal/mol

COC(=O)O[CH2:1][CH2:2]C=[CH2:3].[F-:4]>>C(=[CH2:2])[CH2:3][F:4].COC(=O)O[CH2-:1]
broken C1–C2; formed C3–F4
barrier 58.8 ± 0.7 kcal/mol; ΔE 54.0 ± 0.7 kcal/mol

C=CCCO[C:1](=O)[O:2][CH3:3].[F-]>>C=CCCO[C:1](=O)[CH2:3][OH:2].[F-]
broken C1–O2, C3–H4; formed C1–C3, O2–H4
barrier 61.7 ± 0.7 kcal/mol; ΔE -14.8 ± 0.7 kcal/mol

C=[CH:3][CH2:2]CO[C:1](=O)OC.[F-:4]>>C=[CH:3][C:1]([O-])(OC)OC[CH2:2][F:4]
broken C2–C3; formed C1–C3, C2–F4
barrier 101.9 ± 0.8 kcal/mol; ΔE 14.6 ± 0.7 kcal/mol

CC(=O)OCOC(=O)[O:1][CH3:2].C[S-:3]>>CC(=O)OCOC(=O)[O-:1].C[S:3][CH3:2]
broken O1–C2; formed C2–S3
barrier 9.5 ± 0.8 kcal/mol; ΔE -33.2 ± 0.8 kcal/mol

COC(=O)OCOC(=O)[CH3:1].C[S-:2]>>COC(=O)OCOC([O-])=[CH2:1].C[SH:2]
broken C1–H3; formed H3–S2
barrier 10.7 ± 0.8 kcal/mol; ΔE 7.7 ± 0.8 kcal/mol

CO[C:1](OCC(F)(F)F)=[O:2].O=P([O-])(O)[OH:3]>>CO[C:1](OCC(F)(F)F)([OH:2])[O:3]P(=O)([O-])O
broken O3–H4; formed C1–O3, O2–H4
barrier 50.5 ± 1.1 kcal/mol; ΔE 4.6 ± 1.1 kcal/mol

O=C(OCC(F)(F)F)[O:1][CH3:2].O=P(O)(O)[O-:3]>>O=C(OCC(F)(F)F)[O-:1].O=P(O)(O)[O:3][CH3:2]
broken O1–C2; formed C2–O3
barrier 64.2 ± 1.1 kcal/mol; ΔE -8.9 ± 1.1 kcal/mol

COC([O:2][CH2:1]C(F)(F)F)=[O:3].O=P(O)([O-:4])[OH:5]>>COC(=[O:2])[OH:3].O=P(O)([O:4][CH2:1]C(F)(F)F)[O-:5]
broken C1–O2, O5–H6; formed C1–O4, O3–H6
barrier 69.0 ± 1.1 kcal/mol; ΔE -10.6 ± 1.1 kcal/mol